Calculated reactions, lowest barriers found (electronic energies, gas phase; reactants and products apart; closed-shell steps only)

reaction, barrier, reaction energy (kJ/mol)
C=C(F)C1=NN1.O=C=CC1NO1 >> C=C(F)C1([C@@H](C=O)[C@H]2NO2)N=N1  117 ± 4  -165 ± 4
C=C(F)C1=NN1.O=C=CC1NO1 >> CC(F)(C(=O)/C=C1/NO1)C1=NN1  209 ± 4  -91 ± 4
C=C(F)C1=NN1.O=C=CC1NO1 >> O=C=CC1ON1CC(F)=C1NN1  229 ± 4  -75 ± 4
C/C(O)=C(/[SiH3])C=O >> C=C(O)/C([SiH3])=C\O  125 ± 2  36 ± 2
C/C(O)=C(/[SiH3])C=O >> CC(O)=C=CO[SiH3]  135 ± 2  36 ± 2
C/C(O)=C(/[SiH3])C=O >> CC1(O)OC=C1[SiH3]  162 ± 2  93 ± 2
C/C(O)=C(/[SiH3])C=O >> CC(=O)/C=C/O[SiH3]  274 ± 2  -75 ± 2
O=C=C=CN1NO1.S=C=C=CCCl >> O=C=C(/C=N/N[O-])/C(C#[S+])=C/CCl  52 ± 9  -297 ± 9
C/C=C(\ON)C(=S)COC >> C/C=C1\ONC1(S)COC  145 ± 3  18 ± 3
C/C=C(\ON)C(=S)COC >> CC=C=C(COC)S[NH2+][O-]  165 ± 3  157 ± 3
C/C=C(\ON)C(=S)COC >> C=C(S)/C(=C/C)ON.C=O  186 ± 3  45 ± 3
C/C=C(\ON)C(=S)COC >> C/C=C(ON)/C(S)=C\OC  216 ± 3  -1 ± 3
CC[C@@]1(C)N[C@H](C)N[C@@H]1C >> C/C=C(\C)[C@@H](C)N[C@@H](C)N  301 ± 3  59 ± 3
CC[C@@]1(C)N[C@H](C)N[C@@H]1C >> C=C[C@@](C)(CC)N[C@H](C)N  307 ± 3  73 ± 3
CC[C@@]1(C)N[C@H](C)N[C@@H]1C >> C.CCC1=N[C@H](C)N[C@@H]1C  348 ± 9  34 ± 3
CC[C@@]1(C)N[C@H](C)N[C@@H]1C >> C=C(CC)NC(C)NCC  418 ± 3  70 ± 3
C=C=C(/C(C)=C\O)C(C)SC >> C=C=C([C@@H](C)C=O)[C@@H](C)SC  285 ± 4  -18 ± 3